Computed reactions and barriers (gas phase, electronic energies; reactants and products apart; closed-shell steps only; ±3 kJ/mol)

C[BH2-:2]OC(=[NH2+])C1=[CH:1]C1 → C[BH:2]OC(N)=C1C[CH2:1]1 ([1,5] hydrogen shift): broken B2–H3; formed C1–H3; ΔE = -151 kJ/mol, barrier 82 kJ/mol

C[BH2-][O:2]C(C1=CC1)=[NH2+:1] → C[BH2-][OH+:2]C(C1=CC1)=[NH:1] ([1,3] hydrogen shift): broken N1–H3; formed O2–H3; ΔE = 107 kJ/mol, barrier 234 kJ/mol

C1SSC[CH:2]1[F:1].CO/C=C/[SiH3:3] → C1SSC[CH2:2]1.CO/C=C/[SiH2:3][F:1] (exchange): broken F1–C2, Si3–H4; formed F1–Si3, C2–H4; ΔE = -213 kJ/mol, barrier 262 kJ/mol

CO/C=C/[SiH3:2].F[CH:1]1CSSC1 → CO/C=C/[SiH2:2][C:1]1(F)CSSC1.[H:3][H:4] (exchange): broken C1–H3, Si2–H4; formed C1–Si2, H3–H4; ΔE = 40 kJ/mol, barrier 344 kJ/mol

CO/[CH:2]=[CH:3]/[SiH3].F[CH:1]1CSSC1 → CO[CH2:2][CH:3]([SiH3])[C:1]1(F)CSSC1 (addition): broken C1–H4; formed C1–C3, H4–C2; ΔE = -79 kJ/mol, barrier 397 kJ/mol

CC/C(CC[NH2:3])=C(\Cl)[N:2]=[CH2:1] → CCC1=C(Cl)[NH:2][CH2:1][NH:3]CC1 (rearrangement): broken N3–H4; formed C1–N3, N2–H4; ΔE = -44 kJ/mol, barrier 182 kJ/mol

CC/[C:2](CCN)=C(\Cl)N=[CH2:1] → CC[C:2]1(CCN)C(Cl)=N[CH2:1]1 (ring closure (ring of 4)): formed C1–C2; ΔE = 14 kJ/mol, barrier 188 kJ/mol

C=N/[C:1](Cl)=[C:2](/CC)CC[NH2:3] → C=N[C@H:1](Cl)[C@:2]1(CC)CC[NH:3]1 (rearrangement): broken N3–H4; formed C1–H4, C2–N3; ΔE = 43 kJ/mol, barrier 263 kJ/mol

C=N/[C:1](Cl)=[C:2](/CC)C[CH2:3]N → C=N[C@:1]1(Cl)[C@H:2](CC)C[C@@H:3]1N (rearrangement): broken C3–H4; formed C1–C3, C2–H4; ΔE = -5 kJ/mol, barrier 279 kJ/mol

NCC/[C:2](C[CH3:3])=C(/Cl)N=[CH2:1] → NCC[C:2]1(/C(Cl)=N/[CH3:1])C[CH2:3]1 (rearrangement): broken C3–H4; formed C1–H4, C2–C3; ΔE = 12 kJ/mol, barrier 384 kJ/mol

C[C@@]1(Cl)SC(=O)O[C@H:2]([Br:3])[CH2:1]1 → CC1(Cl)SC(=O)O[CH:2]=[CH:1]1.[BrH:3] (loss of hydrogen bromide): broken C1–H4, C2–Br3; formed Br3–H4; ΔE = 66 kJ/mol, barrier 213 kJ/mol

Cl[C@:2]1([CH3:1])C[C@H](Br)OC(=[O:3])[S:4]1 → Cl[C:2](CC(Br)OC([OH:3])=[S:4])=[CH2:1] (rearrangement): broken C1–H5, C2–S4; formed O3–H5; ΔE = 77 kJ/mol, barrier 282 kJ/mol

C[C@]1(Cl)SC(=[O:4])[O:3][C@@H:2](Br)[CH2:1]1 → CC(Cl)(SC(=[O:3])[OH:4])/[CH:1]=[CH:2]/Br (rearrangement): broken C1–H5, C2–O3; formed O4–H5; ΔE = 22 kJ/mol, barrier 286 kJ/mol

C[C@@:1]1(Cl)[CH2:2][C@H](Br)OC(=[O:3])[S:4]1 → C/[C:1](Cl)=[CH:2]\C(Br)OC([OH:3])=[S:4] (rearrangement): broken C1–S4, C2–H5; formed O3–H5; ΔE = 75 kJ/mol, barrier 307 kJ/mol